Calculated reactions (electronic energies, gas phase; reactants and products apart; closed-shell steps only; machine-learned potential, ±0.8 kcal/mol)

C=CC#C[C:4]#C[S:3][CH2:2][CH2:1]C>>C=CC#C[CH:4]=C=[S:3].C[CH:1]=[CH2:2]
broken C1–H5, C2–S3; formed C4–H5
barrier 44 kcal/mol   ΔE = 16 kcal/mol

---

CCO[N:3]1C=[CH:4]1.O=NCC1[CH2:1][S:2]1>>CCO[N+:3]12[CH-][CH:4]1[S:2]C(CN=O)[CH2:1]2
broken C1–S2; formed C1–N3, S2–C4
barrier 50 kcal/mol   ΔE = -14 kcal/mol